Isomers, calculated energies in kJ/mol (gas phase, no zero-point energy; best shapes found; from a machine-learned potential)

CP/C(CCN)=N\O  0
CP(CCCN)#[N+][O-]  49 ± 9
CPC(CCN)N=O  66 ± 2
CP1C(CCN)[NH+]1[O-]  104 ± 2

NC1(F)C=CCC1  0
CC/C=C\C(=N)F  42 ± 2
F[C@]12CCC[C@H]1N2  74 ± 2

C[C@@H]1C[C@@H](F)O[SiH2]1  0
C=C([SiH3])CC(O)F  184 ± 2
C[C@]1([SiH3])C[C@@H](F)O1  231 ± 2
CC(O)([SiH3])/C=C/F  240 ± 2
CC(O)([SiH3])/C=C\F  245 ± 2

CC1(C)[C@H]2CC[C@@H]1OC2  0
C=C(C)C1CCCOC1  39 ± 2
C=CCC(CO)C(=C)C  93 ± 2
C=CCOCC=C(C)C  132 ± 2